Isomers, calculated energies in kcal/mol (gas phase, electronic energies; best shapes found; ±0.6 kcal/mol)

C=C1POC(CC)S1  0
CC[C@@H]1OP2C[C@@H]2S1  0
C=CP1OC(CC)S1  2
C/C=C/SC1CP1O  8
C/C=C\SC1CP1O  8
C/C=C/OP1CC1S  18
C/C=C\OP1CC1S  19
CCC1OP1CC=S  20
CCC(S)OP1=CC=1  28

CNC1=C[C@@H](Cl)[C@@]1(C)COC  0
C/N=C1/C[C@@H](Cl)[C@@]1(C)COC  0
CN[C@]1(Cl)C=C[C@@]1(C)COC  9

C=CC(F)=C=C(F)C=C=O  0
O=C1C(F)=C=C(F)[C@@H]2C[C@H]12  6
O=C=CC/C=C(\F)C#CF  18
O=C1[C@H]2C[C@@H]1[C@@]2(F)C#CF  39
C#COC(F)(C#CF)C=C  60

C[C@@H]1CC[C@](F)(CBr)C1  0
C[C@@H]1CC[C@@](Br)(CF)C1  3
CC(C)CC/C(F)=C\Br  22